Lowest calculated barriers found (gas phase, electronic energies; reactants and products apart; closed-shell steps only; from a machine-learned potential)

CN1BN(CBr)C(C)(N)N1
→ C=NBN(CBr)C(C)(N)N: Ea = 316 ± 3 kJ/mol; energy change 2 ± 3 kJ/mol
→ C.CN1BN(CBr)C(N)=N1: Ea = 325 ± 3 kJ/mol; energy change -40 ± 3 kJ/mol
CNC(N)Cl.O=c1sssc1=O
→ CN(C(=O)C(=O)SSS)C(N)Cl: Ea = 89 ± 4 kJ/mol; energy change -91 ± 4 kJ/mol
→ CN[C@H](Cl)N[C@]1([O-])SS[S+]=C1O: Ea = 93 ± 4 kJ/mol; energy change 83 ± 4 kJ/mol
CNN=C=CP.NC1C/C1=N\O
→ C=CN.CN/N=C(\O)C(P)C#N: Ea = 123 ± 4 kJ/mol; energy change -368 ± 4 kJ/mol
CCNC/C(C)=C(/C)S
→ CCNC[C@]1(C)S[C@H]1C: Ea = 223 ± 9 kJ/mol; energy change -15 ± 3 kJ/mol
→ C.C=NC/C(C)=C(/C)S: Ea = 365 ± 9 kJ/mol; energy change 71 ± 3 kJ/mol
→ C.CCNCC(C)=C=S: Ea = 419 ± 3 kJ/mol; energy change 90 ± 3 kJ/mol
→ C/C=C(\C)S.C=NCC: Ea = 436 ± 3 kJ/mol; energy change 86 ± 3 kJ/mol